Calculated relative energies of isomers, kcal/mol (electronic energies, gas phase; best shapes found; ±0.5 kcal/mol)

| isomer | energy |
|---|---|
| CCC1=CCOC1=O | 0.0 |
| CCC1=COCC1=O | 14.0 |
| CC/C(C=O)=C/C=O | 25.5 |
| CCC(=C=O)C1CO1 | 50.1 |
| CCC#COCC=O | 69.7 |

---

| isomer | energy |
|---|---|
| C=CC#CC(N)(O)OC | 0.0 |
| C=C/C=C1/OC1(N)OC | 4.7 |
| COCC=C=C=C(N)O | 11.8 |

---

| isomer | energy |
|---|---|
| [O-][N+]#CC/C=C\Cl | 0.0 |
| O/N=C1/C/C1=C\Cl | 20.3 |
| O=NC1=C(CCl)C1 | 43.6 |

---

| isomer | energy |
|---|---|
| C=C(C)CS(=O)(=O)O | 0.0 |
| CC(C)=CS(=O)(=O)O | 0.6 |
| C=C(C)C=S(=O)(O)O | 46.8 |
| C=C1CS(=O)(O)(O)C1 | 59.0 |